Lowest calculated barriers found (gas phase, electronic energies; products apart; closed-shell steps only)

{
 "reactant": "C/C=C/C(C)CCCC",
 "reactions_kcal_mol": [
  {
   "product": "CC[C@H]1C[C@@H](C)[C@H]1CC",
   "barrier": 72.4,
   "reaction_energy": 3.9,
   "error": 2.0
  },
  {
   "product": "C[C@H]1CC[C@@H](C)[C@@H](C)C1",
   "barrier": 98.3,
   "reaction_energy": -21.4,
   "error": 0.4
  },
  {
   "product": "C[C@H]1CCCC[C@@H](C)C1",
   "barrier": 101.5,
   "reaction_energy": -14.8,
   "error": 0.4
  },
  {
   "product": "CC[C@H]1C[C@@H](C)C[C@@H]1C",
   "barrier": 105.9,
   "reaction_energy": -16.4,
   "error": 0.4
  },
  {
   "product": "C=CC.C=CCCCC",
   "barrier": 116.7,
   "reaction_energy": 25.5,
   "error": 0.4,
   "type": "loss of propene"
  }
 ]
}